Computed reactant, transition state and product (electronic energies, gas phase; from a machine-learned potential, ±0.6 kcal/mol)

O=c1cc(O)[nH]c(=O)[nH]1 → O=c1nc(O)cc(O)[nH]1 ([1,3] hydrogen shift)

Reactant (Å):
O -1.138 0.608 2.529
C -0.685 0.331 1.439
C 0.614 0.715 0.939
C 0.987 0.333 -0.297
N 0.162 -0.415 -1.099
C -1.106 -0.837 -0.716
O -1.806 -1.495 -1.450
N -1.453 -0.433 0.543
O 2.185 0.670 -0.800
H 1.267 1.301 1.562
H 0.431 -0.700 -2.025
H -2.366 -0.718 0.864
H 2.304 0.316 -1.684

Transition state (Å), 42 kcal/mol above it:
O -1.350 0.433 2.359
C -0.683 0.263 1.285
C 0.605 0.698 0.914
C 0.984 0.313 -0.336
N 0.170 -0.426 -1.132
C -1.131 -0.873 -0.773
O -1.775 -1.527 -1.556
N -1.478 -0.474 0.477
O 2.184 0.662 -0.811
H 1.244 1.283 1.550
H 0.454 -0.708 -2.057
H -2.154 -0.293 1.582
H 2.324 0.325 -1.699

Product (Å), at 10 kcal/mol:
O -1.267 0.462 2.341
C -0.785 0.148 1.136
C 0.515 0.627 0.847
C 0.983 0.294 -0.382
N 0.215 -0.442 -1.216
C -1.086 -0.905 -0.889
O -1.684 -1.556 -1.715
N -1.548 -0.563 0.353
O 2.197 0.680 -0.790
H 1.089 1.209 1.545
H 0.529 -0.705 -2.137
H -2.147 0.068 2.384
H 2.385 0.359 -1.676

Bond lengths, start to saddle to product (Å; atoms in order): N8–H12 1.01, 1.31, 2.21; O1–H12 2.46, 1.33, 0.97